Lowest calculated barriers found (gas phase, electronic energies; relative to separate molecules)

{
  "reactant": "C=CC=C.O=C=COc1ccccc1",
  "reactions_kcal_mol": [
    {
      "product": "C=C[C@H]1C[C@H]2C=C[C@@H]1C=C2OC=C=O",
      "barrier": 35.8,
      "reaction_energy": 5.2,
      "error": 0.6,
      "type": "[4+2] cycloaddition"
    }
  ]
}

{
  "reactant": "CC1OOC(Br)=C(N)C1=O",
  "reactions_kcal_mol": [
    {
      "product": "C[C@H]1O[C@](N)(C(=O)Br)C1=O",
      "barrier": 5.3,
      "reaction_energy": -51.0,
      "error": 0.7,
      "type": "[1,3] shift of a group"
    },
    {
      "product": "CC([O-])C(=O)C(=[NH2+])C(=O)Br",
      "barrier": 5.5,
      "reaction_energy": -8.3,
      "error": 2.2,
      "type": "ring opening"
    }
  ]
}

{
  "reactant": "C=CO.O=C=CC(=O)O",
  "reactions_kcal_mol": [
    {
      "product": "O=CC/C(O)=C\\C(=O)O",
      "barrier": 7.7,
      "reaction_energy": -27.3,
      "error": 0.4,
      "type": "addition"
    },
    {
      "product": "C=CO/C(O)=C\\C(=O)O",
      "barrier": 34.7,
      "reaction_energy": -7.6,
      "error": 0.4,
      "type": "addition"
    },
    {
      "product": "O=C1C=C(O)OCC1O",
      "barrier": 34.9,
      "reaction_energy": -19.2,
      "error": 0.4,
      "type": "[4+2] cycloaddition"
    }
  ]
}